[3,3] sigmatropic shift, calculated barrier and reaction energy (gas phase, no zero-point energy; closed-shell steps only; machine-learned potential)

barrier, reaction energy in kJ/mol
C#CCOC#CN | C=C=CC(N)=C=O | 73 ± 2 | -182 ± 2
C=C1PCC1(C)OC#N | CC1=C(CN=C=O)PC1 | 79 ± 3 | -95 ± 3
C=NPCC#CC | C=C=C(C)CN=P | 87 ± 2 | 30 ± 2
C=C=C(F)N(C)C(=O)C=C | C=C(CC=C=O)/C(F)=N/C | 124 ± 3 | -72 ± 3
O=C1CN1C(F)=S | C=C1N=C(F)SO1 | 138 ± 9 | -33 ± 2
C=CCCN=C(C)C | C=CCC(C)(C)N=C | 143 ± 2 | 16 ± 2
C=C=NCON=C | C=NC(=C)CN=O | 168 ± 2 | 12 ± 2
CC(OS(C)(=O)=O)c1ccc(Cl)cc1 | C/C=C1\C=CC(Cl)=CC1OS(C)(=O)=O | 169 ± 4 | 124 ± 4
C=CO/C(=C/Cl)C(=C)OCC | CCOC(=C=CCl)CCC=O | 192 ± 3 | -29 ± 3
C=NOC1CSN=N1 | O=NCN1N=CCS1 | 205 ± 2 | 75 ± 2
C/C=C(/C)C(F)CC=O | C=COC(C)/C(C)=C\F | 209 ± 3 | 70 ± 3
C#C/C(CC=O)=N\SN | C=COC=C=C=NSN | 217 ± 3 | 98 ± 3